Calculated reaction path (electronic energies, gas phase; ±0.02 eV)

C/C(O)=N\CNN → CC(=O)NCNN ([1,3] hydrogen shift)

16
reactant, positions in Å
C 0.4 -1.6 0.2
C 1.2 -0.4 0.5
O 2.3 -0.8 1.2
N 1.2 0.8 0.2
C 0.1 1.5 -0.6
N -1.1 0.9 -0.9
N -1.9 0.7 0.2
H -0.4 -1.4 -0.5
H -0.1 -1.9 1.2
H 1.0 -2.4 -0.1
H 2.8 0.0 1.4
H -0.1 2.4 -0.1
H 0.6 1.8 -1.6
H -1.0 0.1 -1.5
H -1.8 -0.2 0.6
H -2.9 0.8 -0.0

16
transition state, 1.34 eV above the reactant
C 0.3 -1.7 0.3
C 1.2 -0.6 0.5
O 2.3 -0.8 1.2
N 1.2 0.7 0.2
C 0.3 1.5 -0.5
N -1.0 1.0 -0.9
N -1.8 0.8 0.3
H -0.4 -1.5 -0.5
H -0.2 -2.0 1.2
H 0.9 -2.6 -0.1
H 2.3 0.5 0.9
H 0.1 2.4 0.0
H 0.8 1.8 -1.5
H -1.0 0.2 -1.5
H -1.7 -0.2 0.6
H -2.8 0.9 -0.0

16
product, -0.76 eV relative to the reactant
C 1.1 -1.5 -1.0
C 1.5 -0.7 0.2
O 2.2 -1.2 1.1
N 0.9 0.5 0.4
C -0.2 1.1 -0.4
N -1.5 0.7 -0.0
N -1.7 1.1 1.4
H 1.4 -0.9 -1.9
H 0.0 -1.7 -1.1
H 1.6 -2.4 -1.0
H 1.1 1.0 1.2
H -0.1 2.2 -0.4
H -0.1 0.8 -1.5
H -1.7 -0.3 -0.1
H -1.5 0.4 2.0
H -2.7 1.3 1.5

Bond lengths, start to saddle to product (Å; atoms in order): O3-H11 0.96, 1.31, 2.41; N4-H11 2.21, 1.33, 1.01